[1,2] shift of a group, calculated (electronic energies, gas phase; closed-shell steps only; machine-learned potential)

(barrier, reaction energy; kcal/mol)
NC1(SF)CO1>>N[C-]1CO[S+]1F  9.6 ± 0.5  -9.5 ± 0.5
BC(=O)C(=C)Cl>>C=C(Cl)[BH2-]C#[O+]  11.8 ± 0.4  -22.6 ± 0.4
CCC1(Cl)SC=NS1>>CC[C-]1SN=C[S+]1Cl  23.2 ± 0.6  18.1 ± 0.6
O=N[C@@H]1O[C@H]1CS>>[O-][N+]1=COC1CS  36.9 ± 0.8  -2.7 ± 0.5
CC(=S)N(/C=C(\N)O)P(C)F>>C/C([S-])=N/C(C(=[NH2+])O)P(C)F  38.4 ± 0.9  15.2 ± 0.8
C=NC#CC([SiH3])(Br)C(=N)F>>C=[N+]=C=C([SiH3])/C(Br)=C(\[NH-])F  40.1 ± 0.8  2.4 ± 0.7
CCSC(C)OCSN>>[CH2-][S+](N)OC(C)SCC  76.2 ± 2.1  35.8 ± 0.6
C[C@@H]1N[C@]2(N)CC[C@H](O1)S2>>CC1N[S+]2[C-](N)CCC2O1  78.0 ± 2.1  49.8 ± 0.7